Computed reactions, easiest found (gas phase, no zero-point energy; from a machine-learned potential, ±0.8 kcal/mol)

From CN(N)[C@@]12C[C@@H]1C=C(O)N2C
→ CN(N)C1=[N+](C)[C-](O)C=CC1: Ea = 14.6 kcal/mol, ΔE 14.0 kcal/mol
→ CN[C@]1(N(C)N)C[C@@H]1C=C=O: Ea = 48.9 kcal/mol, ΔE 12.3 kcal/mol
→ CN(N)C12CC1C=C([O-])[NH+]2C: Ea = 49.4 kcal/mol, ΔE 12.5 kcal/mol
→ C=C(/C=C\C(O)=N/C)N(C)N: Ea = 68.5 kcal/mol, ΔE -6.1 kcal/mol